Lowest calculated barriers found (gas phase, electronic energies; reactants and products apart; closed-shell steps only; machine-learned potential, ±0.6 kcal/mol)

**CC(=O)/C=C(\O)[N+](=O)[O-]**
- C/C(O)=C/C(=O)[N+](=O)[O-]: Ea = 2.1 kcal/mol   ΔE = -5.2 kcal/mol
- CC(=O)C#CO.O=NO: Ea = 73.3 kcal/mol   ΔE = 46.8 kcal/mol


**CN1CCC=C1F**
- C=[N+]1CCC[C-]1F: Ea = 75.9 kcal/mol   ΔE = 29.7 kcal/mol


**C/N=N/CSCO**
- C=NNC.OC=S: Ea = 36.7 kcal/mol   ΔE = 9.5 kcal/mol


**CC(N)C(O)=S.O=NC1=CC1**
- C[C@@H]([NH2+][C@@H]1C/C1=N/[O-])C(O)=S: Ea = 8.0 kcal/mol   ΔE = -1.4 kcal/mol
- CC(N)C(=O)SC1(N=O)CC1: Ea = 8.6 kcal/mol   ΔE = -59.5 kcal/mol


**FC1=NC(=S)C(F)O1**
- O=C(F)/N=C1/SC1F: Ea = 26.9 kcal/mol   ΔE = 11.0 kcal/mol
- FC1=N[C@@]2(F)S[C@H]2O1: Ea = 63.1 kcal/mol   ΔE = 10.2 kcal/mol
- Fc1nc(S)c(F)o1: Ea = 68.5 kcal/mol   ΔE = 8.3 kcal/mol
- O=CC(=S)N=C(F)F: Ea = 71.0 kcal/mol   ΔE = 10.5 kcal/mol


**C=C=C=C(ON)OC(=C)[SiH3]**
- C=C1OC(ON)C#CC[SiH2]1: Ea = 44.0 kcal/mol   ΔE = -20.5 kcal/mol
- C=C=C(C(=C)[SiH3])C(=O)ON: Ea = 44.7 kcal/mol   ΔE = -47.2 kcal/mol